Loss of butadiene: 5 computed examples (electronic energies, gas phase; products apart; closed-shell steps only)

(reaction energy, barrier; kJ/mol)
C=CCCOC(=O)OC>>C=CC=C.COC(=O)O  48 ± 2  204 ± 2
C=CCCOC(=O)OCC(=O)OC>>C=CC=C.COC(=O)COC(=O)O  48 ± 2  207 ± 2
C=CCCOC(=O)OCF>>C=CC=C.O=C(O)OCF  50 ± 3  216 ± 3
C=CCCOC(=O)OCO>>C=CC=C.O=C(O)OCO  49 ± 2  272 ± 2
C/C=C\CCOC=C=CO>>C=CC=C.COC=C=CO  97 ± 2  340 ± 9